Addition, calculated reaction energy and barrier (gas phase, no zero-point energy; relative to separate molecules; closed-shell steps only)

reaction energy, barrier in kcal/mol
- FC(F)CS.O=[O+][O-] → OOOC(S)C(F)F: -41.9 ± 0.6, 22.8 ± 2.1
- C=CC(N)C=S.C=CC([SiH3])=S → C=CC(=[SiH2])S[C@H](C)[C@H](N)C=S: -9.5 ± 0.8, 27.1 ± 0.8
- C=CC=C.SCBr → C/C=C\CSCBr: -24.4 ± 0.5, 30.7 ± 0.5
- C1=CCC=C1.CCCS → CCCSC1C=CCC1: -18.7 ± 0.6, 30.9 ± 0.6
- C=CO.CC(=O)NCS → C=COC(C)(O)NCS: 7.9 ± 0.6, 33.9 ± 0.6
- CC1=C[SiH]1N.CN(C)CC=N → C=C1[C@H]([C@H](N)CN(C)C)[Si@H]1N: -10.1 ± 0.8, 36.8 ± 0.8
- [SiH3]CS.c1ccncc1 → SC[SiH2]N1C=CCC=C1: -14.7 ± 0.7, 50.5 ± 0.7
- FC(F)(F)c1ccc(CS)cc1.O=CO → O=CO[C@H]1C=C(C(F)(F)F)C=C[C@@H]1CS: 20.1 ± 1.1, 58.0 ± 1.1
- C=CC=C.CS(=O)CS → C=CC(C)O[S+]([CH2-])CS: 13.8 ± 0.7, 64.1 ± 0.6
- C=CO.CC(C)CS → CC(C)[C@H](S)[C@H](C)O: -23.8 ± 0.6, 85.6 ± 0.6